Loss of methylamine, calculated (gas phase, electronic energies; closed-shell steps only)

(barrier; kcal/mol)
CNO/N=C\O>>CN.O=CN=O  20.2 ± 0.4
CN[C@@](C)(O)[C@@H](Cl)[C@@H](C)O>>CC(=O)[C@@H](Cl)[C@@H](C)O.CN  42.1 ± 0.7
CNOC(N)C=O>>CN.NC(=O)C=O  54.1 ± 0.5
C=CCC#CC(N)NC>>C=CCC#CC=N.CN  55.8 ± 0.6
C=CC(C)(NC)NC>>C=C/C(C)=N/C.CN  56.5 ± 0.6
CN[C@@H](N)[C@@H](C)N>>CC(N)C=N.CN  59.4 ± 0.5
CC/N=C(\CNC)OCN>>C=C(/N=C/C)OCN.CN  71.5 ± 0.7
CC[C@@](C)(O)[C@@H](S)CN>>CCC(C)(O)C=S.CN  78.0 ± 0.6
COP(C)C(C)(C)CN>>C=C(C)P(C)OC.CN  80.2 ± 2.1
CC[C@@H](C)C[C@@](C)(S)CN>>CCC(C)CC(C)=S.CN  98.6 ± 0.7